Computed reactant, transition state and product (electronic energies, gas phase; from a machine-learned potential, ±0.7 kcal/mol)

C=C/C(=N\P)[Si](C)(N)CN → C[Si](N)(CN)C1=CC[PH2]=N1 (ring closure (ring of 5))

24
reactant, positions in Å
C 2.92 -0.77 0.74
C 2.07 -0.56 -0.27
C 0.99 0.46 -0.25
N 1.15 1.72 -0.05
P 2.70 2.48 0.03
Si -0.83 -0.07 -0.44
C -0.97 -1.59 -1.51
N -1.78 1.17 -1.14
C -1.47 -0.39 1.29
N -2.90 -0.74 1.35
H 3.66 -1.56 0.69
H 2.88 -0.18 1.64
H 2.10 -1.21 -1.13
H 2.23 3.71 0.53
H 3.19 2.08 1.29
H -0.41 -2.42 -1.07
H -0.57 -1.42 -2.51
H -2.01 -1.90 -1.61
H -1.92 1.17 -2.14
H -1.59 2.12 -0.84
H -0.89 -1.17 1.78
H -1.31 0.51 1.90
H -3.05 -1.66 0.94
H -3.43 -0.10 0.78

24
transition state, 18.5 kcal/mol above the reactant
C 3.10 -0.06 0.80
C 1.89 -0.57 0.28
C 0.88 0.37 0.01
N 1.20 1.68 -0.02
P 2.81 2.01 0.21
Si -0.90 -0.10 -0.39
C -1.01 -1.26 -1.85
N -1.86 1.29 -0.75
C -1.55 -0.92 1.16
N -2.99 -1.28 1.14
H 4.03 -0.59 0.63
H 3.05 0.38 1.78
H 1.84 -1.55 -0.19
H 2.97 3.24 -0.47
H 3.11 2.50 1.49
H -0.38 -2.14 -1.70
H -0.68 -0.77 -2.77
H -2.03 -1.60 -2.00
H -2.08 1.47 -1.71
H -1.58 2.15 -0.31
H -0.97 -1.82 1.38
H -1.38 -0.26 2.01
H -3.14 -2.02 0.47
H -3.52 -0.48 0.80

24
product, -2.3 kcal/mol relative to the reactant
C 3.27 0.19 0.27
C 1.98 -0.45 -0.21
C 0.87 0.30 0.03
N 1.01 1.57 0.66
P 2.58 1.78 0.83
Si -0.90 -0.17 -0.36
C -0.95 -1.69 -1.43
N -1.74 1.09 -1.20
C -1.80 -0.42 1.26
N -3.25 -0.69 1.12
H 4.02 0.33 -0.51
H 3.74 -0.35 1.10
H 1.97 -1.42 -0.66
H 3.16 2.83 0.09
H 3.02 2.11 2.12
H -0.46 -2.53 -0.93
H -0.43 -1.53 -2.38
H -1.97 -1.98 -1.65
H -1.66 1.13 -2.20
H -1.64 2.02 -0.82
H -1.35 -1.24 1.82
H -1.67 0.46 1.89
H -3.39 -1.60 0.72
H -3.64 -0.03 0.45

Bond lengths, start to saddle to product (Å; atoms in order): C1–P5 3.34, 2.17, 1.82